Calculated barriers (gas phase, no zero-point energy; closed-shell steps only; from a machine-learned potential)

C[C@@H]1C[C@H](C)ON[C@@H]1O

| product | barrier (kcal/mol) | kind |
|---|---|---|
| C[C@@H](C=O)C[C@H](C)ON | 48.4 ± 0.6 |  |
| C[C@H]1C=NO[C@@H](C)C1.O | 57.4 ± 0.6 | loss of water |
| CCCC(C)ONC=O | 96.9 ± 0.6 |  |
| C[C@H](O)C[C@]1(C)N[C@@H]1O | 97.6 ± 2.1 |  |

---

C/C([O-])=C\C(=O)Cc1ccncc1

| product | barrier (kcal/mol) | kind |
|---|---|---|
| CC(=O)C/C([O-])=C/c1ccncc1 | 67.2 ± 0.9 | [1,3] hydrogen shift |